Calculated reactions (gas phase, electronic energies; machine-learned potential)

C=C1C[C:1](C)=N[C@H:2]2[C@]1(O)[N:3]2[CH3:4]>>C=C1C[C@@H:1](C)N=[CH:2][C@]1(O)[N:3]=[CH2:4]
broken C2-N3, C4-H5; formed C1-H5
Ea = 31.7 ± 0.8 kcal/mol

CC1=N[C@@H:3]2N(C)[C@:4]2([OH:5])[C:2](=[CH2:1])C1>>CC1=N[C@@H:3]2N(C)[C:4](=[O:5])[C@:2]2([CH3:1])C1
broken C3-C4, O5-H6; formed C1-H6, C2-C3
Ea = 50.8 ± 0.8 kcal/mol

C=C1CC(C)=N[C@H:1]2[C@]1(O)[N:2]2[CH3:3]>>C=C1CC(C)=N[CH2:1]C1(O)[N:2]=[CH2:3]
broken C1-N2, C3-H4; formed C1-H4
Ea = 54.9 ± 0.9 kcal/mol

C=C1CC([CH3:1])=N[C@H:2]2[C@]1(O)[N:3]2C>>C=C1CC(=[CH2:1])N=[CH:2]C1(O)[NH:3]C
broken C1-H4, C2-N3; formed N3-H4
Ea = 68.1 ± 2.2 kcal/mol